Computed reactions and their energies (electronic energies, gas phase; reactants and products apart; closed-shell steps only; from a machine-learned potential)

Reactant: COC(=O)SC.NCC1CO1
Product: COC(=O)NCC1CO1.CS
Reaction energy: -7.1 ± 0.8 kcal/mol

Reactant: COC(=O)SC.NCC1CO1
Product: CO[C@@](O)(NC[C@@H]1CO1)SC
Reaction energy: 6.9 ± 0.8 kcal/mol

Reactant: COC(=O)SC.NCC1CO1
Product: COC(=O)OC(CN)CSC
Reaction energy: -37.4 ± 0.8 kcal/mol

Reactant: C=C1CC(ON)=CC1C
Product: C[C@@]12C=C(ON)C[C@@H]1C2
Reaction energy: 5.8 ± 0.6 kcal/mol

Reactant: C=C1CC(ON)=CC1C
Product: C=C1CC([NH2+][O-])=CC1C
Reaction energy: 21.9 ± 0.6 kcal/mol

Reactant: C=C1CC(ON)=CC1C
Product: C[C@@H]1[C@@H]2C(ON)=C[C@]12C
Reaction energy: 39.1 ± 0.6 kcal/mol

Reactant: C=CSC(F)F.CC1=C(Br)N(C)O1
Product: CC12CC(SC(F)F)[N+](C)(O1)[C-]2Br
Reaction energy: 5.9 ± 0.9 kcal/mol

Reactant: C=CSC(F)F.CC1=C(Br)N(C)O1
Product: C=C1ON(C)C1(Br)CCSC(F)F
Reaction energy: -31.3 ± 0.9 kcal/mol

Reactant: C=CSC(F)F.CC1=C(Br)N(C)O1
Product: C=C1ON(C)[C@@]1(Br)[C@H](C)SC(F)F
Reaction energy: -30.4 ± 0.9 kcal/mol

Reactant: CN=C=CC(C)Cl
Product: C/C=C\C(Cl)=N\C
Reaction energy: -11.1 ± 0.5 kcal/mol

Reactant: CN=C=CC(C)Cl
Product: CN=C=CCCCl
Reaction energy: 2.2 ± 0.5 kcal/mol

Reactant: CN=C=CC(C)Cl
Product: C#CNC.C=CCl
Reaction energy: 43.6 ± 0.5 kcal/mol

Reactant: CC1=C[C@H]2O[C@@H](C1)O2
Product: C/C(=C/C=O)CC=O
Reaction energy: -18.1 ± 0.4 kcal/mol

Reactant: CCC(=O)SC(=N)P1CN1
Product: CCC(O)=S.N#CP1CN1
Reaction energy: 9.8 ± 0.7 kcal/mol

Reactant: CCC(=O)SC(=N)P1CN1
Product: C=[NH+][P-]C(=N)SC(=O)CC
Reaction energy: 11.0 ± 0.7 kcal/mol

Reactant: CCC(=O)SC(=N)P1CN1
Product: C/C=C(\O)SC(=N)P1CN1
Reaction energy: 11.2 ± 0.7 kcal/mol

Reactant: C=C=C=C1CN(OC)C1(C)F
Product: C=C=C=C1CN(OC)C1=C.F
Reaction energy: 17.7 ± 0.8 kcal/mol

Reactant: CC(CP)ONC(=S)CO
Product: CC(=O)CP.N=C(S)CO
Reaction energy: -24.6 ± 0.7 kcal/mol

Reactant: CC(CP)ONC(=S)CO
Product: C[C@@H](CP)ON[C@]1(S)CO1
Reaction energy: 24.5 ± 0.7 kcal/mol

Reactant: CC(CP)ONC(=S)CO
Product: CC(CP)ON/C(S)=C\O
Reaction energy: 12.1 ± 0.7 kcal/mol